Isomers by computed energy, kcal/mol (electronic energies, gas phase; best shapes found; machine-learned potential, ±0.6 kcal/mol)

CC(=O)N(O)C(C)=O  0.0
C=C1OC(C)(O)N1O  40.5
CC1=[N+]([O-])C(C)(O)O1  43.6
C=C1OC(C)(O)[NH+]1[O-]  57.7